Computed activation energies (electronic energies, gas phase; relative to the pair in contact; closed-shell steps only; ±0.8 kcal/mol)

Reactions of C#CCCOCOC.C=[N+]([O-])[O-]

| product | barrier (kcal/mol) |
|---|---|
| COCOCCC[N+](=O)[O-].[C-]#C | 68.9 |